Calculated reactions (gas phase, no zero-point energy; relative to separate molecules; closed-shell steps only; machine-learned potential)

C#CN(C)C(F)(F)CC
1. C#CN(C)/C(F)=C/C.F; activation energy 2.36 ± 0.03 eV
2. CN1[C]CCCC1(F)F; activation energy 2.55 ± 0.03 eV
3. CC1C[C]N(C)C1(F)F; activation energy 2.55 ± 0.03 eV
4. C=C=NC.CC=C(F)F; activation energy 2.73 ± 0.03 eV


C=CC/N=C(/CF)CC#N
1. CC1CN1/C(=C\C#N)CF; activation energy 1.81 ± 0.03 eV
2. CC1CN=C(CF)C=C=N1; activation energy 2.12 ± 0.03 eV
3. C=CCN/C(=C/F)CC#N; activation energy 2.84 ± 0.03 eV
4. C#C.C=NC(CF)CC#N; activation energy 3.03 ± 0.03 eV
5. C=C=N.C=CCN=C=CF; activation energy 3.77 ± 0.04 eV


C1=CC(C2CO2)C=CC1
1. OCC=C1C=CCC=C1; activation energy 2.51 ± 0.02 eV
2. O=CCC1C=CCC=C1; activation energy 2.62 ± 0.09 eV
3. CC(=O)C1C=CCC=C1; activation energy 2.69 ± 0.09 eV
4. C1=C([C@@H]2CO2)C[C@@H]2C[C@H]12; activation energy 2.82 ± 0.02 eV
5. C1=C[C@@H]2[C@H](C1)[C@@H]2[C@@H]1CO1; activation energy 2.83 ± 0.02 eV
6. C1CO1.c1ccccc1; activation energy 2.84 ± 0.02 eV


C[C@H]1C=C[C@@H](C2CC2)C=C1
1. C[C@@H]1[C@@H]2C=C(C3CC3)C[C@H]12; activation energy 2.77 ± 0.02 eV
2. C1=CC1.CC1C=CC=CC1; activation energy 3.30 ± 0.02 eV


C=C[C@H]1C=C[C@@H](CC)C=C1
1. C=CC1=C[C@H]2[C@@H](C1)[C@H]2CC; activation energy 2.55 ± 0.02 eV
2. C=C.C=CC1C=CC=CC1; activation energy 2.63 ± 0.02 eV


C=C=C(Br)OC.S=C=C1OCP1
1. C=C(/C(Br)=[O+]/C)/C([S-])=C1/OCP1; activation energy 0.27 ± 0.04 eV